Easiest reactions found, calculated (electronic energies, gas phase; products apart; closed-shell steps only)

reaction, reaction energy, barrier (kcal/mol)
CC1=CC[C@H]1[C@@H](C)N>>C=C/C(C)=C\C(C)N,-7.8 ± 0.6,38.8 ± 0.6
CC1=CC[C@H]1[C@@H](C)N>>CC1=CCC1.CC=N,20.1 ± 0.6,55.1 ± 0.6
CC1=CC[C@H]1[C@@H](C)N>>C.CC1=CCC1C=N,15.8 ± 0.6,86.7 ± 2.1
C[C@H]1[C@@H](F)N1C1=N[C@H]1N>>C[C@H]1[C@@H](F)N1[C]/N=C/N,7.7 ± 0.6,24.8 ± 0.7
C[C@H]1[C@@H](F)N1C1=N[C@H]1N>>C[C@H]1[C@@H](F)N1C(=N)C=N,-26.4 ± 0.6,25.8 ± 2.1
C[C@H]1[C@@H](F)N1C1=N[C@H]1N>>C=C[C@@H](F)/N=C1\N[C@H]1N,-8.3 ± 0.6,32.5 ± 0.6
C[C@H]1[C@@H](F)N1C1=N[C@H]1N>>C[C@@H]1N=C=N[C@@H](N)[C@@H]1F,-21.9 ± 0.6,53.6 ± 2.1
C[C@H]1[C@@H](F)N1C1=N[C@H]1N>>C[C@@H](F)/C=N/C1=N[C@H]1N,-12.8 ± 0.6,55.8 ± 0.7
CB(O)[B-](C)(C)[S+]1CC(CCl)C1>>CB(O)CC(CCl)CSB(C)C,-47.4 ± 0.8,53.3 ± 1.0
C=C=C1CC=C(C)C(Cl)N1C>>C=C=C1C=CC(C)=CN1C.Cl,9.9 ± 0.8,73.8 ± 0.8